Easiest reactions found, calculated (gas phase, electronic energies; relative to separate molecules; machine-learned potential, ±3 kJ/mol)

{"reactant": "CC(=O)N1SS1.NC#CC=S", "reactions_kj_mol": [{"product": "CC(O)(C(=C=N)C=S)N1SS1", "barrier": 98, "reaction_energy": -102, "type": "addition"}, {"product": "CC1(N2SS2)OSC=C=C1N", "barrier": 132, "reaction_energy": 30, "type": "[4+2] cycloaddition"}, {"product": "C=C(O/C(N)=C/C=S)N1SS1", "barrier": 159, "reaction_energy": -117, "type": "addition"}, {"product": "CC(O)(NC#CC=S)N1SS1", "barrier": 178, "reaction_energy": -39, "type": "addition"}]}